Isomers, calculated energies in kcal/mol (gas phase, no zero-point energy; best shapes found; from a machine-learned potential)

isomer,energy
C=CC(=O)[SiH](N)C(=O)S,0
N[SiH]1C(=O)CCOC1=S,1 ± 1
C=CC(=O)[SiH](N)C(O)=S,2 ± 1
N[SiH]1C(=S)OCC=C1O,3 ± 1
N[Si]1=C(S)OCCC1=O,24 ± 1
[NH2+]=[Si]=C([O-])CCOC=S,24 ± 1
O[C@]12CCOC(=S)[Si@H]1N2,34 ± 1

isomer,energy
C[C@H]1CC(=S)C[C@@H]1O,0
OC/C=C1/CCCS1,3 ± 1
CCCC(=S)CC=O,10 ± 1
CCCC(=S)/C=C/O,11 ± 1
CCCC(S)=C=CO,33 ± 1

isomer,energy
COC1ONC1=S,0
COC1ON=C1S,0
CO[C@]12ON[C@H]1S2,12 ± 1
CO/C=C(\[S-])[NH+]=O,15 ± 2

isomer,energy
C=C(CN)SC(C)=O,0
C=C(C=N)SC(C)O,14 ± 1
C=C1CNOC(C)S1,40 ± 1
C[C@H]1ON2C[C@@]2(C)S1,49 ± 1
C[C@H]1ON2C[C@]2(C)S1,50 ± 1
C=CONCC(C)=S,56 ± 1

isomer,energy
N=COC(=O)C=C=O,0
O=C1O[C@H]2N[C@H]2C1=O,16 ± 1
O=C1OC2C=C1ON2,117 ± 1

isomer,energy
C=C1CCC(=C)N1C,0
C=C1CC/C(=N\C)C1,3 ± 1
C=C1CC2(CC2)N1C,37 ± 1
C#CCC1(NC)CC1,45 ± 1
C#CN(C)C1(C)CC1,51 ± 1
C=C(CC1=CC1)NC,53 ± 1

isomer,energy
CC(Cl)OC(=O)C(=S)C(=O)Cl,0
O=C(Cl)C(=S)C(=O)OCCCl,3 ± 1
C[C@H](Cl)OC(=O)[C@]1(Cl)SC1=O,7 ± 1

isomer,energy
C#CC#C/C=C\C(=S)OC,0
C#CC1=CC=C=C(OC)S1,12 ± 1
C#CC1=C=CC=C(OC)S1,17 ± 1

isomer,energy
N=C(F)CC(=O)Br,0
O=C(F)C1(Br)CN1,21 ± 1
O=C(Br)C1(F)CN1,26 ± 1
C=[NH+]/C(F)=C(\[O-])Br,36 ± 1
O[C@]1(Br)N2C[C@@]21F,65 ± 1

isomer,energy
CN1C(=O)COP1O,0
C/N=C1/COP(O)O1,10 ± 1
CNC(=O)COP=O,10 ± 1
COC1=NP(O)OC1,17 ± 1
C/N=C(\O)COP=O,23 ± 1
CN1C(O)=COP1O,30 ± 1
CN(PO)C(=O)C=O,38 ± 1